FCOc1ccccc1 with 10 partners: lowest calculated barriers found (electronic energies, gas phase; relative to separate molecules; products in contact; closed-shell steps only; ±0.9 kcal/mol)

barrier and reaction energy in kcal/mol
formaldehyde oxide → FCOC1=CC=C[C@H]2OOC[C@@H]12   6.0   -34.6
borane → BC1(OCF)C=CC=CC1   18.3   2.7
nitrone → CN1C[C@H]2C=CC(OCF)=C[C@H]2O1   28.2   4.0
cyclopentadiene → FCOC1=C[C@H]2[C@@H](C=C1)[C@@H]1C=C[C@H]2C1   34.4   4.2
isoprene → C=C(C)[C@H]1C[C@@H]2C=C[C@H]1C=C2OCF   36.9   5.4
methylborane → CB[C@@H]1C=C[C@@H](OCF)C=C1   38.3   2.7
hydrogen cyanide → FCO[C@@]12C=C[C@@H](C=C1)C=N2   41.4   20.7
N,N-dimethylvinylamine → CN(C)[C@H]1C[C@H]2C=C[C@@H]1C=C2OCF   42.0   8.6
furan → FCOC1=C[C@H]2C=C[C@@H]1[C@H]1C=CO[C@@H]21   43.2   15.7
trimethylamine → C[N+](C)(C)CF.[O-]c1ccccc1   67.2   23.0